[1,3] hydrogen shift, calculated (electronic energies, gas phase; closed-shell steps only)

barrier, reaction energy in eV
CN1NCSCCC1=O → CN1NCSCC=C1O: 2.70 ± 0.03, +1.07 ± 0.03
CC(=O)C1(C)CCSC1 → C=C(O)C1(C)CCSC1: 3.00 ± 0.03, +0.52 ± 0.03
C=C=C(C=O)CC=C → C=C/C=C(/C=C)C=O: 2.91 ± 0.01, -0.61 ± 0.01
O=C([SiH3])N1OCC1(O)Br → OC(=[SiH2])N1OCC1(O)Br: 2.44 ± 0.03, +1.52 ± 0.03
CCC(CF)C(=N)CN → CC/C(CF)=C(/N)CN: 3.99 ± 0.03, +0.16 ± 0.03
O=[S+]CN([O-])CO → O=S=CN(O)CO: 2.30 ± 0.09, -0.93 ± 0.09
C[Si]1(N)COC=C1O → C[Si]1(N)COCC1=O: 3.07 ± 0.02, -0.03 ± 0.02
CC1=[O+]COCC1 → C=C1CCOC[OH+]1: 3.22 ± 0.01, +1.13 ± 0.01
CN1C(=S)[C@H]2CCC(=O)[C@H]21 → CN1C(=S)C2CCC(O)=C21: 3.52 ± 0.03, +1.40 ± 0.03
NC[C@H]1C[C@]1(F)C(=O)F → [NH3+]C[C-]1CC1(F)C(=O)F: 2.96 ± 0.03, +2.65 ± 0.03
N#CC(=O)C(N)(S)CF → N#CC(=O)C([NH3+])([S-])CF: 1.10 ± 0.03, +0.41 ± 0.03
CC1O[SiH2]CC1=S → CC1O[SiH2]C=C1S: 2.50 ± 0.02, -0.05 ± 0.02
F/C=C1\SC(Br)CNC1=S → F/C=C1\SC(Br)CN=C1S: 1.46 ± 0.03, +0.42 ± 0.03
CC(P)C(F)=C=S → C/C(P)=C(\F)C=S: 2.39 ± 0.02, -0.62 ± 0.02
C=CC/C(N)=C/C(=O)Cl → C=CCC(=N)CC(=O)Cl: 2.76 ± 0.03, +0.49 ± 0.03